Calculated reaction energies (gas phase, electronic energies; reactants and products apart; closed-shell steps only; machine-learned potential)

Reactant: ClC=C=C1NCCCO1
Product: Cl/C=C\C1=NCCCO1
Reaction energy: -1.22 ± 0.03 eV

Reactant: ClC=C=C1NCCCO1
Product: C=CCNC(=O)/C=C\Cl
Reaction energy: -1.30 ± 0.03 eV

Reactant: ClC=C=C1NCCCO1
Product: N=C1OCCC/C1=C/Cl
Reaction energy: -1.30 ± 0.03 eV

Reactant: ClC=C=C1NCCCO1
Product: OCCCN=C=C=CCl
Reaction energy: +0.59 ± 0.03 eV

Reactant: ClC=C=C1NCCCO1
Product: C=CCNC(O)=C=CCl
Reaction energy: +0.31 ± 0.03 eV

Reactant: ClC=C=C1NCCCO1
Product: C=CCOC(N)=C=CCl
Reaction energy: +0.45 ± 0.03 eV

Reactant: OB(O)[C@@H]1CC[C@H](Cc2ccccc2)C1
Product: C=C1C=CC=CC1.OB(O)C1C=CCC1
Reaction energy: +2.40 ± 0.05 eV

Reactant: CC(C#CO)P(C)C
Product: C=PC.CC=C=CO
Reaction energy: +1.01 ± 0.02 eV

Reactant: CC(C#CO)P(C)C
Product: CC(C=C=O)P(C)C
Reaction energy: -1.26 ± 0.02 eV

Reactant: CC(C#CO)P(C)C
Product: CC(O)=C=CP(C)C
Reaction energy: -0.54 ± 0.02 eV

Reactant: CCC1=NC(F)=C(F)[SiH2]1
Product: FC1=NC2(CC2)[SiH2]C1F
Reaction energy: +0.15 ± 0.03 eV

Reactant: CCC1=NC(F)=C(F)[SiH2]1
Product: C/C=C1/NC(F)=C(F)[SiH2]1
Reaction energy: -0.03 ± 0.03 eV

Reactant: CCC1=NC(F)=C(F)[SiH2]1
Product: CC/C(=N/C#CF)[SiH2]F
Reaction energy: +0.14 ± 0.03 eV

Reactant: CC/C(S)=C/S.OC1=[BH-]C1=[SH+]
Product: CCC(=S)C(S)C12[SH+][BH-]1C2O
Reaction energy: -0.26 ± 0.03 eV

Reactant: CC/C(S)=C/S.OC1=[BH-]C1=[SH+]
Product: [BH2-]=C(O)C(=[SH+])C(S)(C=S)CC
Reaction energy: -0.23 ± 0.03 eV

Reactant: CC/C(S)=C/S.OC1=[BH-]C1=[SH+]
Product: CC/C(=C/S)SC12[SH+][BH-]1C2O
Reaction energy: -0.17 ± 0.03 eV

Reactant: CS[C@@H]1CC[C@H](OC(F)(F)F)C1
Product: CSC1C=CCC1.OC(F)(F)F
Reaction energy: +0.59 ± 0.04 eV

Reactant: CS[C@@H]1CC[C@H](OC(F)(F)F)C1
Product: CS.FC(F)(F)OC1C=CCC1
Reaction energy: +0.93 ± 0.04 eV

Reactant: CS[C@@H]1CC[C@H](OC(F)(F)F)C1
Product: CS.FC(F)(F)OC1CC=CC1
Reaction energy: +0.94 ± 0.04 eV

Reactant: OC1=C=NC(=C=C=C=S)SC1
Product: N#CC(=[OH+])CSC#CC#C[S-]
Reaction energy: -0.12 ± 0.09 eV

Reactant: OC1=C=NC(=C=C=C=S)SC1
Product: O=C1C=NC(=C=C=C=S)SC1
Reaction energy: -1.94 ± 0.03 eV

Reactant: OC1=C=NC(=C=C=C=S)SC1
Product: O=C1CSC2(C=C=C=S)N=C12
Reaction energy: -0.55 ± 0.03 eV

Reactant: COC(C)(CS)PCO
Product: C/C(CS)=P\CO.CO
Reaction energy: +0.66 ± 0.03 eV

Reactant: COC(C)(CS)PCO
Product: C=PC(C)(CS)OC.O
Reaction energy: +0.41 ± 0.03 eV

Reactant: COC(C)(CS)PCO
Product: C=O.COC(C)(P)CS
Reaction energy: +0.87 ± 0.03 eV

Reactant: COC(C)(CS)PCO
Product: C/C(=C\S)PCO.CO
Reaction energy: +0.50 ± 0.03 eV

Reactant: COC(C)(CS)PCO
Product: C=C(CS)PCO.CO
Reaction energy: +0.68 ± 0.03 eV

Reactant: COC(C)(CS)PCO
Product: C=[PH](O)C(C)(CS)OC
Reaction energy: +0.12 ± 0.03 eV

Reactant: COC(C)(CS)PCO
Product: CSCC(C)(O)PCO
Reaction energy: -0.52 ± 0.03 eV

Reactant: COC(C)(CS)PCO
Product: C=S.COC(C)PCO
Reaction energy: +1.14 ± 0.03 eV

Reactant: C#CC1(C)CC=N1
Product: C#C/C(C)=N\C=C
Reaction energy: -0.43 ± 0.02 eV

Reactant: C#CC1(C)CC=N1
Product: C#C/C(C)=N/C=C
Reaction energy: -0.28 ± 0.02 eV

Reactant: C#CC1(C)CC=N1
Product: C#CC(=C)C.C#N
Reaction energy: -0.08 ± 0.02 eV

Reactant: C#CC1(C)CC=N1
Product: C#CC(=C)CC=N
Reaction energy: -0.40 ± 0.02 eV

Reactant: C#CC1(C)CC=N1
Product: [C-]#[N+]C(C)(C)C#C
Reaction energy: -0.23 ± 0.02 eV

Reactant: CC(C)C(C)(P)CCl
Product: CC(=P)CCl.CCC
Reaction energy: +0.92 ± 0.02 eV

Reactant: CC(C)C(C)(P)CCl
Product: C.CC(C)C(=P)CCl
Reaction energy: +0.80 ± 0.02 eV

Reactant: CC(C)C(C)(P)CCl
Product: CC(=P)C(C)C.CCl
Reaction energy: +0.93 ± 0.02 eV

Reactant: CC(C)C(C)(P)CCl
Product: CC(CCl)C(C)(C)P
Reaction energy: +0.12 ± 0.02 eV

Reactant: O=C[C@@](O)(OO)[C@@](F)(Cl)OO
Product: O=C(O)C(F)(Cl)OO.O=CO
Reaction energy: -3.39 ± 0.03 eV

Reactant: O=C[C@@](O)(OO)[C@@](F)(Cl)OO
Product: O.O=C(O)C(F)(Cl)OO.[C-]#[O+]
Reaction energy: -3.00 ± 0.03 eV

Reactant: O=C[C@@](O)(OO)[C@@](F)(Cl)OO
Product: OO[C@]1(O)[C@H](O)OO[C@]1(F)Cl
Reaction energy: -0.35 ± 0.03 eV

Reactant: O=C[C@@](O)(OO)[C@@](F)(Cl)OO
Product: OO[C@]1([C@@](F)(Cl)OO)O[C@H]1O
Reaction energy: +0.80 ± 0.03 eV

Reactant: O=C[C@@](O)(OO)[C@@](F)(Cl)OO
Product: OO[C@](F)(Cl)[C@]1(O)OO[C@H]1O
Reaction energy: +0.16 ± 0.03 eV

Reactant: O=C[C@@](O)(OO)[C@@](F)(Cl)OO
Product: O=CC(=O)C(F)(Cl)OO.OO
Reaction energy: +0.88 ± 0.03 eV

Reactant: O=C[C@@](O)(OO)[C@@](F)(Cl)OO
Product: O=C(OO)C(F)(Cl)OO.[C-]#[O+].[H][H]
Reaction energy: +0.72 ± 0.03 eV

Reactant: O=C[C@@](O)(OO)[C@@](F)(Cl)OO
Product: C=O.O=C(OO)C(F)(Cl)OO
Reaction energy: +0.50 ± 0.03 eV

Reactant: C[C@@]1(Cl)N(O)[C@@H](F)C[C@@]1(N)O
Product: C[C@@]1(Cl)N(O)C=C[C@@]1(N)O.F
Reaction energy: +0.82 ± 0.03 eV

Reactant: C[C@@]1(Cl)N(O)[C@@H](F)C[C@@]1(N)O
Product: C[C@]1(Cl)C(=O)C[C@H](F)N1O.N
Reaction energy: +0.40 ± 0.03 eV

Reactant: C[C@@]1(Cl)N(O)[C@@H](F)C[C@@]1(N)O
Product: C/C(Cl)=N/C(F)CC(N)=O.O
Reaction energy: -1.44 ± 0.03 eV

Reactant: C[C@@]1(Cl)N(O)[C@@H](F)C[C@@]1(N)O
Product: C[C@]1(Cl)C(=N)C[C@H](F)N1O.O
Reaction energy: +0.56 ± 0.03 eV

Reactant: C[C@@]1(Cl)N(O)[C@@H](F)C[C@@]1(N)O
Product: C=C1N(O)[C@@H](F)C[C@@]1(N)O.Cl
Reaction energy: +0.89 ± 0.03 eV

Reactant: C[C@@]1(Cl)N(O)[C@@H](F)C[C@@]1(N)O
Product: C[C@H](F)N(O)[C@@](C)(Cl)C(N)=O
Reaction energy: -0.23 ± 0.03 eV